FCC1C=CCC1 with 6 partners: lowest computed barriers found (electronic energies, gas phase; reactants and products apart; machine-learned potential)

| partner | products | barrier (kJ/mol) | reaction energy (kJ/mol) |
|---|---|---|---|
| hydrogen sulfide | FC[C@@H]1CCC[C@@H]1S | 186 ± 3 | -76 ± 2 |
| ozone | FC[C@@H]1CC[C@H]2OOO[C@@H]12 | 11 ± 6 | -251 ± 7 |
| hydrogen cyanide | N=C[C@@H]1C=CC[C@H]1CF | 158 ± 3 | -40 ± 3 |
| performic acid | FC[C@@H]1CC[C@H]2O[C@@H]12.O=CO | 62 ± 3 | -218 ± 3 |
| methylenetrimethylphosphorane | CP1(C)(C)CC2CCC(CF)C21 | 122 ± 4 | -33 ± 4 |
| formic acid | O=CO[C@@H]1CC[C@H](CF)C1 | 133 ± 3 | -67 ± 3 |